Addition: 5 computed examples (electronic energies, gas phase; relative to the pair in contact; ±0.7 kcal/mol)

barrier in kcal/mol
- C=[N+]([O-])[O-].CC(=O)/C=C\C#N → C/C([O-])=C\C(C#N)C[N+](=O)[O-]: 4.8
- C=[N+]([O-])[O-].O=C/C=C/CO → O=[N+]([O-])CC(/C=C\[O-])CO: 10.5
- C=[N+]([O-])[O-].O=C/C=C/CO → C=[N+]([O-])OC(/C=C\[O-])CO: 22.1
- N.[C-]#CC1CO1 → N/C=[C-]\C1CO1: 36.3
- N.[SiH3]c1cccc[nH+]1 → [NH3+]C1C=CC=C([SiH3])N1: 47.8